Computed activation energies (gas phase, electronic energies; ±0.6 kcal/mol)

C1=[C:2]=C[C:1]#[C:5][NH:4]/[CH:3]=N\1>>C1=[C:1]2[C:2]1=CN=[CH:3][C:5]2=[NH:4]
broken C3–N4; formed C1–C2, C3–C5
barrier 40 kcal/mol

C1#C[NH:2]/C=N\C=[C:1]=C1>>C1=C=[N:2]/C=N\C=[CH:1]/C=1
broken N2–H3; formed C1–H3
barrier 48 kcal/mol

C1#[C:1]C=[C:2]=C/N=[CH:3]\[NH:4]1>>C1=[C:1]2C=[C:2]2C=N[CH2:3][N:4]=1
broken N4–H5; formed C1–C2, C3–H5
barrier 59 kcal/mol

C1#C[CH:1]=[C:2]=[CH:3]/N=C\N1>>[C](C#[CH:1])N/C=N\[C:3]#[CH:2]
broken C1–C2, C3–H4; formed C2–H4
barrier 68 kcal/mol

C1=C/N=C\[NH:2]C#[C:1]C=1>>C1=C/N=C\[N:2]=C=[CH:1]C=1
broken N2–H3; formed C1–H3
barrier 70 kcal/mol